Easiest reactions found, calculated (electronic energies, gas phase; relative to separate molecules; machine-learned potential, ±1.8 kJ/mol)

C=CC=C.O=C(O)CC(=O)O

| product | barrier (kJ/mol) | reaction energy (kJ/mol) |
|---|---|---|
| C=CC(C)OC(=O)CC(=O)O | 143 | -59 |
| O=C(O)CC1(O)CC=CCO1 | 163 | -47 |
| C=CCCOC(=O)CC(=O)O | 163 | -48 |
| C=C=CCC(O)(O)CC(=O)O | 224 | 40 |